Partners for CSCC(=O)SC: lowest computed barriers found (gas phase, electronic energies; reactants and products apart; closed-shell steps only; ±0.03 eV)

| partner | products | barrier (eV) | reaction energy (eV) |
|---|---|---|---|
| hydrogen fluoride | CSCC(O)(F)SC | 1.50 | 0.09 |
| methyl vinyl ether | COC(C)O/C(=C\SC)SC | 1.62 | 0.02 |
| isoprene | CSCC1(SC)CC=C(C)CO1 | 1.71 | -0.47 |
| water | CSCC(O)(O)SC | 1.85 | 0.06 |
| trimethylamine | CSC.CSCC(=O)N(C)C | 3.43 | -0.44 |